Loss of water, calculated (gas phase, electronic energies; products apart; closed-shell steps only; from a machine-learned potential)

(barrier, reaction energy; kJ/mol)
O=C=NCC1=C(S)C1O → O.O=C=N/C=C1C=C\1S: 270 ± 3, 71 ± 3
CSCC1CCN1O → CSCC1=NCC1.O: 263 ± 2, -93 ± 2
OC1(O)CCO1 → O.OC1=CCO1: 298 ± 1, 129 ± 1
O=C=NCC1=C(S)C1O → O.O=C=NCC1=CC1=S: 159 ± 3, 32 ± 3
CC(C)C(=S)CC(C)(N)O → C=C(N)CC(=S)C(C)C.O: 265 ± 3, 80 ± 3
CNCNCO → C=NCNC.O: 232 ± 2, 46 ± 2
C/C(=N\CO)NC(C)(N)O → C/C(N)=N/C(C)=N/CO.O: 191 ± 3, 40 ± 3
C=C(NC)C1(O)N=NCCN1 → C=C(NC)C1=NCCN=N1.O: 211 ± 3, 15 ± 3
C/C(=C(/F)Cl)[C@H](C)[C@@H](C)O → C/C=C(C)/C(C)=C(\F)Cl.O: 293 ± 3, 51 ± 3